Calculated relative energies of isomers, kcal/mol (gas phase, electronic energies; best shapes found; from a machine-learned potential, ±0.8 kcal/mol)

C=C(C)/C(O)=C/C(=O)CC(F)F  0.0
C=C(C)C(=O)/C=C(\O)CC(F)F  1.4
C=C(C)C(=O)CC(=O)CC(F)F  5.7
CC1=C(O)C(C(=O)CC(F)F)C1  20.1
CC1(C)C(=O)C1C(=O)CC(F)F  28.1